Isomers, calculated energies in kJ/mol (gas phase, no zero-point energy; best shapes found; from a machine-learned potential)

C=C1C(N)=C(C)C1O < C=C=C(N)/C(C)=C/O < CC1=C(N)C1(C)C=O < C#C/C(N)=C(\C)CO
0, 38 ± 2, 49 ± 2, 53 ± 2

---

C=C(C)/C(F)=N\C < C=N/C(C)=C(/C)F < C=C(F)/C(C)=N\C < C/N=C1\CC1(C)F
0, 26 ± 2, 28 ± 2, 115 ± 2

---

FC1CN=NCS1 < C=NNCC(F)=S < C=N/N=C\C(F)S < FC1C[N-][NH+]=CS1
0, 21 ± 2, 30 ± 2, 43 ± 2

---

CC1(CP)CSC1 < CSC/C(C)=C/P < CSCC(C)C=P
0, 4 ± 2, 17 ± 2

---

N#CC(=O)O < [C-]#[N+]C(=O)O < O=C=C=NO < O=C=C=[NH+][O-] < [O-][N+]1=C=C1O
0, 69 ± 2, 329 ± 2, 349 ± 2, 525 ± 2

---

C[C@@H]1C[C@@H]2C[C@@]1(C)C(=O)N2 < C[C@@H]1C=CC[C@@]1(C)C(N)=O < C[C@@H]1C=CC[C@@]1(C)C(=N)O < C=C[C@@H]1OC(N)=C(C)[C@@H]1C < CC1=C[C@@H]2C[C@@]1(C)[C@]2(N)O
0, 37 ± 3, 86 ± 3, 163 ± 3, 208 ± 3

---

N[C@@H](Br)[C@]1(Br)C=CC[C@@H]1S < N[C@@H](Br)[C@@]1(Br)[C@@H]2CC[C@H]1S2 < N[C@@H](Br)[C@H](Br)/C=C\CC=S
0, 26 ± 3, 68 ± 3

---

OC1=CCN=C1 < C=NCC=C=O < O=C1CN2CC12 < C=NCC#CO < C#COCN=C
0, 82 ± 2, 127 ± 2, 215 ± 2, 239 ± 2

---

C[C@@H]1CCC(C)(C)C[C@]1(C)F < C=C(C)C[C@](C)(F)[C@H](C)CC < C=C(F)CC(C)(C)CCCC
0, 97 ± 3, 110 ± 3

---

N=C/N=N/C1C/C1=N\O < N=C/N=N/[C@@H]1C[C@@H]1N=O < N=CN/N=C1/CC1N=O
0, 4 ± 3, 27 ± 3